Computed activation energies (gas phase, no zero-point energy; relative to separate molecules; from a machine-learned potential, ±2 kJ/mol)

Reactant: OC1=C=CCCP1
Product: O=C1C=CCCP1
Barrier: 112 kJ/mol

Reactant: OC1=C=CCCP1
Product: OC1C2=CCCP21
Barrier: 185 kJ/mol

Reactant: OC1=C=CCCP1
Product: C#CC(O)=P.C=C
Barrier: 194 kJ/mol

Reactant: OC1=C=CCCP1
Product: O=C=C=CCCP
Barrier: 218 kJ/mol

Reactant: OC1=C=CCCP1
Product: OC1=PCCC=C1
Barrier: 223 kJ/mol

Reactant: OC1=C=CCCP1
Product: OC#CCCC=P
Barrier: 225 kJ/mol


Reactant: C/C=C(/CN)N=N
Product: C=C/C(CN)=N\N
Barrier: 127 kJ/mol

Reactant: C/C=C(/CN)N=N
Product: CC1NN=C1CN
Barrier: 185 kJ/mol

Reactant: C/C=C(/CN)N=N
Product: C=N.CC=C=NN
Barrier: 208 kJ/mol

Reactant: C/C=C(/CN)N=N
Product: NCC1=NNCC1
Barrier: 277 kJ/mol


Reactant: O[C@H]1S[C@@]1(F)Cl.SCSC1=CC1
Product: F[C@@]1(Cl)S[C@@H]1O[C@@H]1C[C@H]1SCS
Barrier: 211 kJ/mol